Calculated reaction energies (gas phase, no zero-point energy; relative to separate molecules; products apart, ions in contact; closed-shell steps only; machine-learned potential)

reaction, reaction energy (kJ/mol)
C=[N+](C)[O-].CC#N -> CC1=NCN(C)O1 | -95 ± 2
C=[N+](C)[O-].CC#N -> CN(C)OCC#N | -31 ± 2
C=[N+](C)[O-].CC#N -> C=N[O-].CC#[N+]C | 281 ± 9
Cl.N#CCC(N)=O -> N#CCC(N)(O)Cl | 23 ± 2
Cl.N#CCC(N)=O -> N=C(Cl)CC(N)=O | -10 ± 2
Cl.N#CC[SiH3] -> N=C(Cl)C[SiH3] | -15 ± 2
Cl.N#CC[SiH3] -> N#CC[SiH2]Cl.[H][H] | -78 ± 1
Cl.N#CC[SiH3] -> CC#N.[SiH3]Cl | -100 ± 2
Cl.N#CC[SiH3] -> [SiH3]C/C=N\Cl | 95 ± 2
BOC(C)(F)CN=S -> CC1(F)CN(S)BO1 | -269 ± 9
BOC(C)(F)CN=S -> BSN=C.CC(=O)F | -13 ± 9
BOC(C)(F)CN=S -> C/C(CN=S)=[O+]\[BH2-]F | -9 ± 9
BOC(C)(F)CN=S -> C=C(F)O[BH2-][N+](=C)S | 0 ± 9
BOC(C)(F)CN=S -> BOC(C)(F)/C=N/S | -65 ± 9
BOC(C)(F)CN=S -> BOC(=C)CN=S.F | 89 ± 9
CC12NC=C(S1)C(S)=CS2 -> Cc1[nH+]cc(/C(S)=C\[S-])s1 | -101 ± 3
CC12NC=C(S1)C(S)=CS2 -> C[C@]12[NH+]=C[C@H](S1)C([S-])=CS2 | -46 ± 3
C[C@H](ON)[C@H]1C[C@]1(N)C(=O)Cl -> C/C(=C(/N)C(=O)Cl)C(C)ON | -34 ± 3
C[C@H](ON)[C@H]1C[C@]1(N)C(=O)Cl -> C[C@H](ON)[C@H]1C[C@@]12N[C@]2(O)Cl | 163 ± 3